[1,3] hydrogen shift: 10 computed examples (electronic energies, gas phase; closed-shell steps only; machine-learned potential, ±3 kJ/mol)

barrier, reaction energy in kJ/mol
CC/N=C(/S)C(C)Cl → CCNC(=S)C(C)Cl: 107, -75
CS(=O)CC(=O)SCCl → C[S+](O)/C=C(/[O-])SCCl: 183, +70
N=C(NS)P([SiH3])C(O)=C=CO → N/C(=N/S)P([SiH3])C(O)=C=CO: 201, +10
C/C=C(O)/C=C/Br → CCC(=O)/C=C/Br: 267, -34
C#CCC(=O)SCCO → C#C/C=C(/O)SCCO: 271, +65
CN/C(C)=C(/C)[SiH](C)C → C=C([NH2+]C)[C-](C)[SiH](C)C: 289, +199
CC(=O)SCC1CO1 → C=C(O)SCC1CO1: 300, +90
CC(=O)SCCO → C=C(O)SCCO: 302, +92
N#CCCC(=O)SCCF → N#CC/C=C(\O)SCCF: 310, +78
O=C(COC(F)(F)F)SCCF → O/C(=C\OC(F)(F)F)SCCF: 323, +72